[1,5] shift of a group: 12 computed examples (gas phase, electronic energies; closed-shell steps only; from a machine-learned potential)

(barrier; kcal/mol)
CC1=CC(C=S)C=C1 → CC1=CC=CC1C=S: 18.7 ± 0.6
C=N/C=C1\CC1C → C/C=C1\C=NCC1: 38.1 ± 0.6
COC(=O)CC(C)([O-])OC → COC(C)(CC(=O)[O-])OC: 55.8 ± 0.4
N[C@H]1/C(=C(\F)C(F)=C=O)[C@@H]1O → NC1C=C1/C(F)=C(/F)C(=O)O: 26.0 ± 0.8
CC(=S)/N=N/C1=C[C@H]2C[C@@H]12 → C/C1=N/N=C=C[C@H]2C[C@H]2S1: 59.2 ± 2.2
FC1=CC=NC1(F)NCS → FC1(F)C=CN=C1NCS: 30.3 ± 0.7
CO[C@](C)([O-])C[C@H]1CO1 → CO[C@@]1(C)C[C@H]([O-])CO1: 26.0 ± 0.4
FC1=CC=NC1(F)NCS → FC1=NC=CC1(F)NCS: 40.6 ± 0.7
O=NC(=C=C=S)CCl → C=C(C#CSCl)N=O: 52.7 ± 2.1
CC(=S)/N=N/C1=C[C@H]2C[C@@H]12 → CC(=S)N1N=C2C=CCC21: 21.1 ± 0.9
C1=CNC2(CS2)OC1 → [S-][C@]12C[C@H](C=[NH+]1)CO2: 45.4 ± 0.6
COC([O-])(CCF)CC1CC1 → [CH2-][C@H]1CO[C@](CCF)(OC)C1: 46.6 ± 0.8